Computed reactions, easiest found (gas phase, no zero-point energy; products apart; closed-shell steps only; machine-learned potential)

From C[C@@]1(F)C=N[C@H](N)[C@]1(C)[SiH3]

| product | barrier (kJ/mol) | reaction energy (kJ/mol) | kind |
|---|---|---|---|
| CC1=C(C)C(N)N=C1.F[SiH3] | 125 ± 3 | -104 ± 3 |  |
| C[C@@]1(F)CN=C[C@]1(C)[SiH2]N | 236 ± 3 | -117 ± 3 |  |
| C[C@@]1(F)[C@@H](/N=C\N)[C@]1(C)[SiH3] | 316 ± 3 | +73 ± 3 | [1,3] shift of a group |
| [C-]#[N+][C@H](N)[C@](C)([SiH3])[C@H](C)F | 350 ± 3 | +76 ± 3 |  |

From C[C@H]1[C@H](N)C[C@H]2CN21

| product | barrier (kJ/mol) | reaction energy (kJ/mol) | kind |
|---|---|---|---|
| CC1=N[C@@H](C)[C@H](N)C1 | 221 ± 9 | -118 ± 2 |  |

From CCCC(F)C(C)C

| product | barrier (kJ/mol) | reaction energy (kJ/mol) | kind |
|---|---|---|---|
| CC/C=C/C(C)C.F | 247 ± 2 | +62 ± 2 | loss of hydrogen fluoride |
| CCCC=C(C)C.F | 255 ± 2 | +58 ± 2 | loss of hydrogen fluoride |

From COC(N)(O)N(N)CCS

| product | barrier (kJ/mol) | reaction energy (kJ/mol) | kind |
|---|---|---|---|
| COC(=O)N(N)CCS.N | 148 ± 3 | -41 ± 3 | loss of ammonia |
| CO.NC(=O)N(N)CCS | 172 ± 3 | -30 ± 3 | loss of methanol |
| C=S.COC(N)(O)N(C)N | 346 ± 3 | +115 ± 3 |  |

From C=CC/C(C=O)=N\O

| product | barrier (kJ/mol) | reaction energy (kJ/mol) | kind |
|---|---|---|---|
| C[C@H]1C[C@@]1(C=O)N=O | 172 ± 2 | +80 ± 2 |  |
| CC1CC(C=O)=NO1 | 212 ± 2 | -61 ± 2 |  |
| O=CC1=NOCCC1 | 298 ± 2 | -42 ± 2 |  |

From CN1CCC1C=O

| product | barrier (kJ/mol) | reaction energy (kJ/mol) | kind |
|---|---|---|---|
| C=NCC/C=C/O | 242 ± 2 | -10 ± 2 |  |
| C/N=C/C=O.C=C | 260 ± 9 | +55 ± 2 | retro-[2+2] cycloaddition |